Calculated barriers for different R in [R][SiH2]Cl with phenol (addition) (gas phase, no zero-point energy; relative to separate molecules; lowest routes found; machine-learned potential, ±0.8 kcal/mol)

R = allyl: C=CC[SiH2]Cl.Oc1ccccc1 → C=CC[Si@H](Cl)[C@H]1C=CCC(O)=C1

barrier, reaction energy (kcal/mol)
R = 2-thienyl, 43.8, -2.8
R = mercapto, 45.2, -1.8
R = silyl, 45.7, -0.3
R = allyl, 46.3, -0.8
R = 2-oxopropyl, 46.5, -0.6